[1,5] shift of a group, calculated (gas phase, electronic energies; closed-shell steps only)

(barrier, reaction energy; kcal/mol)
CC(N)=C=CN=O → CO/N=C\C#CN: 67.7 ± 0.5, 0.2 ± 0.5
C=C1COC(OCO)=N1 → O=C(N=C1CC1)OCO: 53.5 ± 0.6, 23.0 ± 0.6
CC(=N)C(=C=C(C)N=O)C=N → CC(=N)C#C/C(C)=N\OC=N: 42.4 ± 0.8, -12.2 ± 0.8
C/C(=C(\CO)N=N)C(C)(C)N → CC(C)=C(C)/C(CO)=N\NN: 74.1 ± 2.2, 4.9 ± 0.8
OC1(F)C=CN=CC1 → OC1=CC=NC(F)C1: 41.4 ± 0.6, -1.1 ± 0.6
N#CC(=O)/N=C\ON → N#C/C(=N/C=O)ON: 60.1 ± 0.7, 3.4 ± 0.6
C=C1C=C(C)SC1 → CC(=S)C=C1CC1: 61.6 ± 0.6, 34.3 ± 0.5
C=C/N=C(/C)C(C)O → C/C=C(C)\N=C/CO: 64.3 ± 0.6, 1.8 ± 0.6
CC(=C/CN)/N=C/F → C=C/C(C)=N\C(N)F: 31.5 ± 0.6, -5.9 ± 0.6
C=C1C(=O)/C(=C\N(C)C)C1Br → C=C1C(OC)=C(/C=N/C)C1Br: 77.9 ± 0.8, 16.2 ± 0.8
OCC1=NC=C(O)C1Cl → OCC1=CC(O)(Cl)C=N1: 39.2 ± 0.7, 3.0 ± 0.6
C/C(=C(\CO)N=N)C(C)(C)N → CN/N=C(CO)\C(C)=C(/C)N: 64.2 ± 0.8, -14.1 ± 0.8